Calculated reaction path (electronic energies, gas phase; machine-learned potential, ±0.8 kcal/mol)

CC1(C)[Si@H](C=O)[C@@]1(O)C(=O)F → CC(C)(/[SiH]=C\O)C(=O)C(=O)F

Start (Å)
C 0.92 1.71 -0.62
C 0.50 0.42 0.08
C 1.67 -0.24 0.79
Si -1.21 0.25 0.79
C -1.42 -1.04 2.16
O -0.79 -2.08 2.11
C -0.40 -0.60 -0.69
O -0.03 -1.94 -0.65
C -0.87 -0.27 -2.06
O -0.84 -0.92 -3.03
F -1.42 0.99 -2.09
H 0.09 2.28 -1.01
H 1.46 2.33 0.09
H 1.59 1.48 -1.44
H 2.42 -0.54 0.05
H 2.12 0.47 1.47
H 1.39 -1.12 1.35
H -2.26 1.27 0.67
H -2.12 -0.88 3.00
H -0.20 -2.28 0.24

Saddle point (Å), 11.1 kcal/mol above the start
C 0.86 1.78 -0.58
C 0.62 0.41 0.06
C 1.86 -0.08 0.79
Si -0.94 0.50 1.21
C -1.59 -1.18 1.63
O -0.96 -2.27 1.56
C -0.06 -0.65 -0.68
O 0.20 -1.89 -0.45
C -1.06 -0.44 -1.79
O -1.61 -1.30 -2.38
F -1.25 0.85 -2.12
H -0.04 2.28 -0.92
H 1.36 2.42 0.15
H 1.53 1.67 -1.44
H 2.65 -0.29 0.06
H 2.21 0.69 1.47
H 1.68 -0.99 1.35
H -2.05 1.23 0.58
H -2.58 -1.23 2.09
H -0.24 -2.20 0.61

Product (Å), 3.3 kcal/mol from the start
C 0.77 1.58 -0.81
C 0.53 0.32 0.01
C 1.82 -0.17 0.68
Si -0.80 0.63 1.36
C -1.56 -0.86 1.97
O -1.10 -2.11 1.97
C -0.07 -0.79 -0.79
O 0.03 -1.98 -0.52
C -0.84 -0.44 -2.06
O -0.53 -0.74 -3.16
F -1.94 0.28 -1.80
H -0.13 1.94 -1.31
H 1.12 2.38 -0.16
H 1.53 1.41 -1.57
H 2.55 -0.44 -0.08
H 2.24 0.63 1.29
H 1.66 -1.03 1.32
H -1.81 1.64 1.01
H -2.40 -0.76 2.65
H -0.48 -2.23 1.22

Changing bonds at start, saddle and product (Å; atoms numbered as listed): Si4–C7 1.89, 2.38, 2.68; O8–H20 0.97, 1.19, 1.83; O6–H20 1.98, 1.19, 0.97